Calculated reactions, lowest barriers found (gas phase, electronic energies; products apart; closed-shell steps only)

{"reactant": "CC(C)/C=C/N(C)CN", "reactions_kcal_mol": [{"product": "C/N=C/CC(C)C.C=N", "reaction_energy": 17.6, "barrier": 50.0, "error": 0.6}, {"product": "C/N=C\\CC(C)C.C=N", "reaction_energy": 21.0, "barrier": 55.0, "error": 0.6}, {"product": "CC(C)/[C-]=C/[NH+](C)CN", "reaction_energy": 65.2, "barrier": 72.2, "error": 0.6, "type": "[1,3] hydrogen shift"}, {"product": "CC(C)C1CN(C)CN1", "reaction_energy": -6.6, "barrier": 84.9, "error": 2.1}]}

{"reactant": "C=CC/C=C/N(C)COC(F)(F)F", "reactions_kcal_mol": [{"product": "CN(COC(F)(F)F)C1CC=CC1", "reaction_energy": -14.7, "barrier": 69.2, "error": 0.9}, {"product": "C#CN(C)COC(F)(F)F.C=CC", "reaction_energy": 43.1, "barrier": 74.8, "error": 0.9, "type": "loss of propene"}, {"product": "C=C/C=C/CN(C)COC(F)(F)F", "reaction_energy": 2.7, "barrier": 75.4, "error": 0.9, "type": "[1,3] hydrogen shift"}, {"product": "C#C.C=CCN(C)COC(F)(F)F", "reaction_energy": 45.0, "barrier": 78.4, "error": 0.9, "type": "loss of acetylene"}, {"product": "CN(COC(F)(F)F)C1=CCCC1", "reaction_energy": -19.8, "barrier": 107.6, "error": 0.9}]}

{"reactant": "C=CN(C)CSC", "reactions_kcal_mol": [{"product": "C=C[N+](C)(C)C[S-]", "reaction_energy": 28.7, "barrier": 69.0, "error": 0.5, "type": "[1,3] shift of a group"}, {"product": "C[CH-]/[N+](C)=C/SC", "reaction_energy": 24.0, "barrier": 76.8, "error": 0.6, "type": "[1,4] hydrogen shift"}, {"product": "C=CN=C.CSC", "reaction_energy": 17.6, "barrier": 98.5, "error": 0.5}, {"product": "C#C.CNCSC", "reaction_energy": 39.2, "barrier": 114.9, "error": 0.5, "type": "loss of acetylene"}]}

{"reactant": "C#CCN(C)C=C", "reactions_kcal_mol": [{"product": "C=C=C.C=C=NC", "reaction_energy": 20.2, "barrier": 65.3, "error": 0.5}, {"product": "C/N=C\\CC1=CC1", "reaction_energy": 12.8, "barrier": 72.8, "error": 0.6}, {"product": "CC1C=C=CN1C", "reaction_energy": 12.3, "barrier": 82.0, "error": 2.1}]}

{"reactant": "COC(=O)/C=C/N(C)CC=O", "reactions_kcal_mol": [{"product": "C=COC(/C=N/C)C(=O)OC", "reaction_energy": 18.6, "barrier": 57.3, "error": 0.8, "type": "[3,3] sigmatropic shift"}, {"product": "COC(O)=C=CN(C)CC=O", "reaction_energy": 46.8, "barrier": 73.0, "error": 0.8, "type": "[1,3] hydrogen shift"}]}

{"reactant": "CN(/C=C/CC(=O)O)COC(F)(F)F", "reactions_kcal_mol": [{"product": "C=CCN(C)COC(F)(F)F.O=C=O", "reaction_energy": 2.1, "barrier": 52.2, "error": 1.0, "type": "loss of carbon dioxide"}, {"product": "CN(/C=C/C=C(O)O)COC(F)(F)F", "reaction_energy": 21.6, "barrier": 73.8, "error": 1.0, "type": "[1,3] hydrogen shift"}, {"product": "C/C=C/N(C)COC(F)(F)F.O=C=O", "reaction_energy": -5.3, "barrier": 76.5, "error": 1.0, "type": "loss of carbon dioxide"}, {"product": "C/N=C/C(CC(=O)O)C(F)(F)F.C=O", "reaction_energy": 15.8, "barrier": 99.8, "error": 1.0, "type": "loss of formaldehyde"}]}